Calculated reactions (gas phase, no zero-point energy; reactants and products apart; closed-shell steps only)

reactant: NCC([NH2:1])[SH:2]
product: NCC([NH3+:1])[S-:2]
bonds: broken S2–H3; formed N1–H3
barrier: 1.27 ± 0.02 eV
reaction energy: 0.69 ± 0.02 eV

reactant: NC[CH:1]([NH2:2])[SH:3]
product: NC[CH:1]=[NH:2].[SH2:3]
bonds: broken C1–S3, N2–H4; formed S3–H4
barrier: 1.92 ± 0.02 eV
reaction energy: 0.74 ± 0.02 eV

reactant: N[CH2:1][CH:2](N)[SH:3]
product: N/[CH:1]=[CH:2]\N.[SH2:3]
bonds: broken C1–H4, C2–S3; formed S3–H4
barrier: 1.95 ± 0.02 eV
reaction energy: 0.69 ± 0.02 eV

reactant: NC([CH2:2][NH2:1])[SH:3]
product: NC1[CH2:2][S:3]1.[NH3:1]
bonds: broken N1–C2, S3–H4; formed N1–H4, C2–S3
barrier: 2.63 ± 0.02 eV
reaction energy: 0.50 ± 0.02 eV

reactant: NC[CH:1](N)[SH:2]
product: NC[C:1](N)=[S:2].[H:3][H:4]
bonds: broken C1–H3, S2–H4; formed H3–H4
barrier: 3.25 ± 0.02 eV
reaction energy: 0.58 ± 0.02 eV

* * *

reactant: N[C@@:1]1([OH:2])CC[C@H](O)C[O:3]1
product: N[C:1](CCC(O)C[OH:3])=[O:2]
bonds: broken C1–O3, O2–H4; formed O3–H4
barrier: 1.58 ± 0.03 eV
reaction energy: -0.32 ± 0.03 eV

reactant: O[C@H]1CC[C@@:2]([NH2:1])([OH:3])OC1
product: OC1CC[C:2](=[O:3])OC1.[NH3:1]
bonds: broken N1–C2, O3–H4; formed N1–H4
barrier: 2.02 ± 0.03 eV
reaction energy: 0.17 ± 0.03 eV

reactant: O[C@H]1CC[C@@:2]([NH2:1])([OH:3])OC1
product: OC1CC[C:2](=[NH:1])OC1.[OH2:3]
bonds: broken N1–H4, C2–O3; formed O3–H4
barrier: 2.30 ± 0.03 eV
reaction energy: 0.58 ± 0.03 eV

reactant: O[C@H]1CC[C@:2](O)([NH2:1])[O:3]C1
product: OC(CC[C:2](O)=[NH:1])C[OH:3]
bonds: broken N1–H4, C2–O3; formed O3–H4
barrier: 2.48 ± 0.03 eV
reaction energy: 0.26 ± 0.03 eV

reactant: N[C@@:1]1(O)[CH2:2]C[C@H](O)C[O:3]1
product: N/[C:1](O)=[CH:2]/CC(O)C[OH:3]
bonds: broken C1–O3, C2–H4; formed O3–H4
barrier: 3.01 ± 0.03 eV
reaction energy: 0.77 ± 0.03 eV

reactant: N[C@@]1(O)CC[C@H:1]([OH:2])[CH2:3]O1
product: NC1(O)CC[CH:1]=[CH:3]O1.[OH2:2]
bonds: broken C1–O2, C3–H4; formed O2–H4
barrier: 3.26 ± 0.03 eV
reaction energy: 0.44 ± 0.03 eV

* * *

reactant: C[SiH:2](C)[CH3:1].NC1(O[NH2:3])CO1
product: C[SiH:2](C)[NH:3]OC1(N)CO1.[CH4:1]
bonds: broken C1–Si2, N3–H4; formed C1–H4, Si2–N3
barrier: 2.54 ± 0.03 eV
reaction energy: -0.54 ± 0.03 eV

* * *

reactant: C#C[CH:1]1[CH2:2]C(C)=C[N:3](C)[NH:4]1
product: C#C[CH:1]=[NH:4].CC(/C=[N:3]/C)=[CH2:2]
bonds: broken C1–C2, N3–N4
barrier: 1.69 ± 0.03 eV
reaction energy: 0.35 ± 0.03 eV

reactant: C#CC1N[N:2](C)C=C(C)[CH2:1]1
product: C#CC1N[NH+:2](C)[CH-]C(C)=[CH:1]1
bonds: broken C1–H3; formed N2–H3
barrier: 2.32 ± 0.03 eV
reaction energy: 2.04 ± 0.03 eV

reactant: C#CC1CC(C)=C[N:1]([CH3:2])[NH:3]1
product: C#CC(C/C(C)=C\[N:1]=[CH2:2])[NH2:3]
bonds: broken N1–N3, C2–H4; formed N3–H4
barrier: 3.30 ± 0.03 eV
reaction energy: -0.41 ± 0.03 eV